Calculated reactions (gas phase, electronic energies; ±0.4 kcal/mol)

# C/C=C/OC(C)(O)CC
→ CCC(C)=O.CCC=O: activation energy 33.3 kcal/mol
→ C/C=C/O.CCC(C)=O: activation energy 44.0 kcal/mol
→ C/C=C(/C)O.CCC=O: activation energy 47.0 kcal/mol
→ C/C=C(\C)O.C/C=C/O: activation energy 62.6 kcal/mol
→ C/C=C(/C)O/C=C/C.O: activation energy 71.4 kcal/mol
→ C/C=C/OC(C)=O.CC: activation energy 82.5 kcal/mol
→ CC[C@H]1CC[C@](C)(O)O1: activation energy 96.2 kcal/mol